Computed reactant, transition state and product (gas phase, no zero-point energy; machine-learned potential, ±0.6 kcal/mol)

CO/N=C(/O)C(O)Cl → CONC(=O)C(O)Cl ([1,3] hydrogen shift)

Reactant (Å):
C -2.398 0.911 0.478
O -1.268 0.060 0.357
N -0.262 0.769 -0.308
C 0.810 0.087 -0.383
O 1.885 0.605 -1.009
C 1.065 -1.282 0.171
O 2.329 -1.409 0.693
Cl 0.771 -2.454 -1.180
H -2.151 1.798 1.058
H -2.764 1.203 -0.505
H -3.146 0.321 0.997
H 1.639 1.470 -1.356
H 0.341 -1.528 0.936
H 2.952 -1.010 0.078

Transition state (Å), 40.2 kcal/mol above it:
C -2.305 1.069 0.279
O -1.450 0.017 -0.158
N -0.226 0.561 -0.514
C 0.893 -0.082 -0.358
O 1.791 0.592 -0.987
C 1.189 -1.347 0.378
O 2.473 -1.355 0.854
Cl 0.871 -2.686 -0.796
H -1.886 1.570 1.150
H -2.461 1.787 -0.524
H -3.244 0.588 0.535
H 0.628 1.255 -1.223
H 0.497 -1.508 1.197
H 3.032 -0.921 0.197

Product (Å), at -5.9 kcal/mol:
C -2.067 0.743 0.409
O -1.297 0.011 -0.544
N -0.137 0.720 -0.836
C 1.053 0.120 -0.558
O 2.105 0.524 -1.010
C 1.046 -1.059 0.407
O 2.260 -1.156 1.020
Cl 0.679 -2.507 -0.623
H -1.495 0.900 1.322
H -2.376 1.704 -0.002
H -2.937 0.126 0.609
H -0.190 1.224 -1.710
H 0.255 -1.024 1.145
H 2.905 -0.784 0.400

Changing bonds at start, saddle and product (Å; atoms numbered as listed): O5–H12 0.96, 1.36, 2.50; N3–H12 2.28, 1.31, 1.01